Computed reactions, easiest found (gas phase, electronic energies; products apart; closed-shell steps only; machine-learned potential, ±0.6 kcal/mol)

**CC#C/C(S)=C/CC**
* C/C=C1/S/C1=C\CC, reaction energy 1.2 kcal/mol   barrier 58.5 kcal/mol
* C.C=CC(=S)C#CC, reaction energy 16.2 kcal/mol   barrier 64.8 kcal/mol  (loss of methane)
* C=C=C=C=CCC.S, reaction energy 40.9 kcal/mol   barrier 75.6 kcal/mol  (loss of hydrogen sulfide)
* CC=C=C(S)/C=C/C, reaction energy 0.6 kcal/mol   barrier 76.0 kcal/mol  ([1,5] hydrogen shift)
* CC=C=C(S)C1CC1, reaction energy 10.6 kcal/mol   barrier 82.2 kcal/mol

* * *

**CCCC(C)C(O)=S**
* CCCC(C)C(=O)S, reaction energy -2.5 kcal/mol   barrier 28.6 kcal/mol  ([1,3] hydrogen shift)
* CCCCC.O=C=S, reaction energy -7.9 kcal/mol   barrier 75.8 kcal/mol
* CCCC(C)=C=S.O, reaction energy 29.3 kcal/mol   barrier 83.6 kcal/mol  (loss of water)